[R]C=CC#N with hydroxyborane (addition): calculated barriers against R (electronic energies, gas phase; relative to separate molecules; lowest routes found; from a machine-learned potential, ±3 kJ/mol)

R = hydroxy: BO.N#C/C=C/O → N#CC(BO)CO

R,barrier / kJ/mol,reaction energy / kJ/mol
isopropenyl,83,-125
trimethylsilyl,57,-143
hydroxy,60,-128
cyclobutyl,64,-143
vinyl,85,-125